Calculated reaction energies (gas phase, no zero-point energy; from a machine-learned potential, ±0.6 kcal/mol)

reactant: C/C(=C(\N)C#[C:1]C)[NH2:2]
product: CC(C(N)=C=[CH:1]C)=[NH:2]
bonds: broken N2–H3; formed C1–H3
reaction energy: -2.8 kcal/mol